[R]CS with formonitrile oxide (addition): calculated barriers against R (gas phase, electronic energies; relative to separate molecules; lowest routes found)

R = trifluoromethoxy: C#[N+][O-].FC(F)(F)OCS → O/N=C\SCOC(F)(F)F

| R | barrier (eV) | reaction energy (eV) |
|---|---|---|
| 4-fluorophenyl | 0.62 ± 0.04 | -1.41 ± 0.04 |
| tert-butyl | 0.63 ± 0.03 | -1.35 ± 0.03 |
| ethyl | 0.64 ± 0.02 | -1.49 ± 0.02 |
| methyl | 0.65 ± 0.02 | -1.49 ± 0.02 |
| H | 0.67 ± 0.02 | -1.38 ± 0.02 |
| 2-oxopropyl | 0.69 ± 0.03 | -1.44 ± 0.03 |
| aminomethyl | 0.70 ± 0.02 | -1.43 ± 0.02 |
| carboxymethyl | 0.70 ± 0.03 | -1.43 ± 0.03 |
| chloromethyl | 0.72 ± 0.02 | -1.47 ± 0.02 |
| isopropenyl | 0.73 ± 0.02 | -1.44 ± 0.02 |
| 2-hydroxyethyl | 0.74 ± 0.02 | -1.47 ± 0.02 |
| methylsulfinyl | 0.76 ± 0.02 | -1.48 ± 0.03 |
| trifluoromethyl | 0.77 ± 0.03 | -1.33 ± 0.03 |
| dimethylamino | 0.78 ± 0.02 | -1.43 ± 0.02 |
| hydroxymethyl | 0.79 ± 0.02 | -1.39 ± 0.02 |
| amino | 0.79 ± 0.02 | -1.37 ± 0.02 |
| methylthio | 0.82 ± 0.02 | -1.42 ± 0.02 |
| trifluoromethoxy | 0.82 ± 0.03 | -1.44 ± 0.03 |